Loss of methane, calculated barrier and reaction energy (electronic energies, gas phase; products apart; closed-shell steps only; machine-learned potential)

(barrier, reaction energy; kJ/mol)
CC/N=C(\CC)C(F)CF → C.C=C(/N=C\C)C(F)CF: 351 ± 3, 79 ± 3
C[C@@H]1N[C@@H]2C[C@H]1CO2 → C.C1=N[C@@H]2C[C@H]1CO2: 378 ± 9, 88 ± 2
CNCPC(Cl)C(C)C → C.CC(C)C(Cl)PC=N: 376 ± 3, 46 ± 3
CC1(C)CCNC1(C)F → C.CC1(C)CCN=C1F: 393 ± 9, 68 ± 3
CS/C(O)=N/C(C)CO → C.CSC(=O)/N=C\CO: 268 ± 3, 45 ± 3
CC(O)(ON)[SiH2]O → C.NOC(=O)[SiH2]O: 354 ± 2, -3 ± 2
C/N=C\N(C)C(=O)OC → C.C=N/C=N/C(=O)OC: 330 ± 3, 73 ± 3
CCC(C)(NF)N(C)N → C.CC/C(=N/F)N(C)N: 375 ± 3, 25 ± 3
CCC1=C(C)C(C)OCO1 → C.C=C1OCOC(C)C1=C: 349 ± 9, 107 ± 2
C[BH2-][NH+]=C=NCCOC → C.CBNC1=NCCO1: 240 ± 3, -223 ± 3